Isomers, calculated energies in kcal/mol (gas phase, electronic energies; best shapes found; ±0.6 kcal/mol)

| isomer | energy |
|---|---|
| CCC1=CC=NC1C | 0.0 |
| CCC1=C(C)N=CC1 | 0.6 |
| CCC1(C)C=CC=N1 | 1.4 |
| CCC1C=CN=C1C | 1.5 |
| CCC1C=NC(C)=C1 | 2.6 |

---

| isomer | energy |
|---|---|
| C[C@H]1CO[C@@H](F)O1 | 0.0 |
| FC1OCCCO1 | 2.1 |
| C=CCOC(O)F | 13.8 |